[R]CC(=O)OC with silane: computed barriers against R (gas phase, no zero-point energy; relative to separate molecules; closed-shell steps only; lowest routes found)

R = chloro: COC(=O)CCl.[SiH4] → C.O=C(CCl)O[SiH3]

barrier, eV
COC(=O)CCl.[SiH4] → C.O=C(CCl)O[SiH3]: 3.33 ± 0.02
COC(=O)CCF.[SiH4] → C.O=C(CCF)O[SiH3]: 3.39 ± 0.02
COC(=O)CN(C)C.[SiH4] → C.CN(C)CC(=O)O[SiH3]: 3.46 ± 0.03
COC(C)=O.[SiH4] → C.CC(=O)O[SiH3]: 3.32 ± 0.02
COC(=O)Cc1ccc(F)cc1.[SiH4] → C.O=C(Cc1ccc(F)cc1)O[SiH3]: 3.33 ± 0.04